Isomers by computed energy, kcal/mol (gas phase, electronic energies; best shapes found; machine-learned potential, ±0.6 kcal/mol)

| isomer | energy |
|---|---|
| CCC(C)(C)SCP(Br)ON | 0.0 |
| CCC(C)(C)SP(Br)CON | 8.1 |
| CC(C)(C)CSP(Br)CON | 8.1 |

| isomer | energy |
|---|---|
| N=C/C(C[SiH3])=N\O | 0.0 |
| N/C=C(\C[SiH3])N=O | 6.3 |
| NC1ON=C1C[SiH3] | 9.5 |
| [NH2+]=C1O[N-]C1C[SiH3] | 48.8 |

| isomer | energy |
|---|---|
| CC1C=N/C(=N\O)C1 | 0.0 |
| CC1C=NC(NO)=C1 | 11.7 |
| CC1C=[NH+]/C(=N\[O-])C1 | 31.8 |

| isomer | energy |
|---|---|
| CP(C)NC=O | 0.0 |
| CP(C)/C=[NH+]/[O-] | 63.2 |
| CP(C)C1NO1 | 74.4 |

| isomer | energy |
|---|---|
| CC1=C(C)C[SiH](F)CC1 | 0.0 |
| C=C1CC[SiH2]CC1(C)F | 49.4 |
| C[C@]1(F)C[Si@@H]2CC[C@@]21C | 66.4 |

| isomer | energy |
|---|---|
| CCCC(=C=O)C(=O)F | 0.0 |
| C[C@H]1C[C@@]1(C=O)C(=O)F | 7.8 |
| C[C@H]1CC(=C=O)[C@@H](F)O1 | 17.3 |
| C[C@H]1CC(=C=O)O[C@H]1F | 27.9 |
| C[C@H]1CC(=C=O)[C@H]1OF | 113.6 |

| isomer | energy |
|---|---|
| CC#CC(=S)NC | 0.0 |
| CC#CC(=N)SC | 5.2 |
| C=C=C=C(N)SC | 19.4 |

| isomer | energy |
|---|---|
| C[C@]1(O)[C@@H](Cl)C[C@@H](O)[C@H]1F | 0.0 |
| C[C@H]1[C@H](F)[C@H](O)CO[C@@H]1Cl | 5.3 |
| C[C@H]1[C@H](F)[C@@H](CO)O[C@@H]1Cl | 7.7 |
| C/C(=C\Cl)[C@H](F)[C@H](O)CO | 19.9 |

| isomer | energy |
|---|---|
| CC1=CCCC1(O)Cl | 0.0 |
| C=CC(C)(O)C(=C)Cl | 24.9 |
| C=C[C@]1(C)O[C@@]1(C)Cl | 29.1 |
| C=C(Cl)[C@]1(C)O[C@H]1C | 31.0 |
| C[C@]1(O)[C@H]2CC[C@]21Cl | 35.0 |

| isomer | energy |
|---|---|
| C[C@H]1CC[Si@@H](SN)O[C@H]1CBr | 0.0 |
| CCCC[SiH2]SNC(=O)CBr | 28.1 |
| CC(CC[SiH2]SN)C(=O)CBr | 36.7 |
| C/C(CC[SiH2]SN)=C(\O)CBr | 45.5 |
| CC(CC[SiH2]SN)/C(O)=C\Br | 49.7 |